[1,2] hydrogen shift, calculated reaction energy and barrier (gas phase, no zero-point energy; closed-shell steps only)

reaction energy, barrier in kJ/mol
- C=C1C=NNC1=O → C=C1[C]NNC1=O: 180 ± 2, 331 ± 2
- O=C(F)C1OCN=C1Cl → O=C(F)C1OC=[NH+][C-]1Cl: 171 ± 3, 320 ± 3
- NC1=C(Cl)C=CSC1 → NC1C=[S+][CH-]C=C1Cl: 127 ± 2, 330 ± 9
- CN(O)C(=O)CCS → C[NH+]([O-])C(=O)CCS: 121 ± 2, 228 ± 2
- C=C(NC#CS)OCCl → C=C([NH+]=C=C[S-])OCCl: 42 ± 3, 173 ± 3
- C1CC(N2CC2)CO1 → [CH-]1C[NH+]1C1CCOC1: 208 ± 2, 299 ± 2
- C[C@H]1C[C@@H](Cl)N=C1F → CC1CC(Cl)=[NH+][C-]1F: 190 ± 2, 347 ± 2
- COC1(C)CN1 → COC1(C)[CH-][NH2+]1: 203 ± 2, 309 ± 2
- COC1=NN(C)C1 → COC1[CH-][N+](C)=N1: 136 ± 2, 239 ± 2
- CC(C)(C)CC#CN → CC(C)(C)/C=C\[C]N: 73 ± 2, 283 ± 2
- C=C1N=NCC1=O → C=C1N=[N+]=CC1[O-]: 299 ± 9, 304 ± 9
- NCOCN/C=N/S → NCOCN/C=[NH+]/[S-]: 18 ± 2, 211 ± 2